Isomers by computed energy, kJ/mol (gas phase, electronic energies; best shapes found; machine-learned potential, ±1.7 kJ/mol)

isomer,energy
C/C=C1/C[C@@H]2C[C@@H](C2)C1=O,0
C=C[C@]12C[C@@H]3CO[C@H]1[C@H]2C3,52
C=CC/C(=C/C)C(=O)C=C,72
C=CC1=C2CCC(CO2)C1,188
C/C=C1/CC2CC=C1OC2,255